Computed reactions, easiest found (gas phase, electronic energies; products apart)

# CC(=S)[C@@](C)(ON)[C@@H](S)Cl
  C/C(S)=C(/C)ON.S=CCl   barrier 155 ± 3 kJ/mol   reaction energy +94 ± 3 kJ/mol
  C=C(S)[C@@](C)(ON)[C@@H](S)Cl   barrier 250 ± 3 kJ/mol   reaction energy +26 ± 3 kJ/mol
# F[C@@H]1N2C[C@@]12F
  C=N/C(F)=C/F   barrier 143 ± 2 kJ/mol   reaction energy -113 ± 2 kJ/mol
  C=C(F)/N=C\F   barrier 160 ± 2 kJ/mol   reaction energy -155 ± 2 kJ/mol
  C=C(F)/N=C/F   barrier 182 ± 2 kJ/mol   reaction energy -165 ± 2 kJ/mol
  FC1(F)C=NC1   barrier 216 ± 2 kJ/mol   reaction energy -117 ± 2 kJ/mol
  FC1=NCC1F   barrier 262 ± 2 kJ/mol   reaction energy -116 ± 2 kJ/mol
  FC(F)C1=NC1   barrier 275 ± 2 kJ/mol   reaction energy -56 ± 2 kJ/mol
  F[C@@H]1N=C[C@@H]1F   barrier 294 ± 9 kJ/mol   reaction energy -88 ± 2 kJ/mol
  FCC1(F)C=N1   barrier 301 ± 2 kJ/mol   reaction energy -54 ± 2 kJ/mol
  F/C=C1/CN1F   barrier 342 ± 9 kJ/mol   reaction energy +166 ± 2 kJ/mol